Lowest calculated barriers found (gas phase, electronic energies; relative to separate molecules; products apart, ions in contact; closed-shell steps only)

[OH+]=CC1CC1
→ C=CCC=[OH+]: barrier 104 ± 1 kJ/mol   energy change +14 ± 1 kJ/mol
→ C1=C[OH+]CC1: barrier 141 ± 1 kJ/mol   energy change +26 ± 1 kJ/mol  ([1,3] shift of a group)
→ C/C=C\C=[OH+]: barrier 166 ± 1 kJ/mol   energy change -33 ± 1 kJ/mol
→ [OH+]=C1CCC1: barrier 185 ± 1 kJ/mol   energy change -1 ± 1 kJ/mol
→ CCC=C=[OH+]: barrier 196 ± 1 kJ/mol   energy change +113 ± 1 kJ/mol
→ C1C[C@H]2[OH+][C@@H]12: barrier 203 ± 1 kJ/mol   energy change +127 ± 1 kJ/mol
→ C=C([CH2+])CO: barrier 209 ± 1 kJ/mol   energy change +111 ± 1 kJ/mol
→ C=C[CH+]CO: barrier 270 ± 1 kJ/mol   energy change +74 ± 1 kJ/mol
→ O.[CH+]1[C@@H]2C[C@@H]12: barrier 275 ± 1 kJ/mol   energy change +106 ± 1 kJ/mol  (loss of water)


C=CC(=C)C=S.OC=C=C(O)Br
→ C=C(C=S)C(C)/C(=C/O)C(=O)Br: barrier 63 ± 4 kJ/mol   energy change -274 ± 4 kJ/mol  (addition)
→ O/C(Br)=C1\CC=C(C=S)CC1O: barrier 67 ± 4 kJ/mol   energy change -268 ± 4 kJ/mol  ([4+2] cycloaddition)
→ O/C=C1/CC=C(C=S)CC1(O)Br: barrier 88 ± 4 kJ/mol   energy change -302 ± 4 kJ/mol  ([4+2] cycloaddition)


C=C(C)[C@@H](O)[C@@H](O)CS(C)(=O)=O
→ CC(C)=CO.CS(=O)(=O)CC=O: barrier 181 ± 4 kJ/mol   energy change +74 ± 4 kJ/mol
→ C=C(C)C(O)C(O)C=S(C)(=O)O: barrier 286 ± 4 kJ/mol   energy change +192 ± 4 kJ/mol  ([1,3] hydrogen shift)
→ C=C(C)/C(O)=C/CS(C)(=O)=O.O: barrier 327 ± 4 kJ/mol   energy change +16 ± 4 kJ/mol  (loss of water)
→ C[C@@H]1CO[C@@H](CS(C)(=O)=O)[C@@H]1O: barrier 333 ± 4 kJ/mol   energy change -26 ± 4 kJ/mol
→ C=C(C)C=O.CS(=O)(=O)CCO: barrier 425 ± 4 kJ/mol   energy change +59 ± 4 kJ/mol


C=C(Cl)C1=CN(OC)SC1
→ C=C(Cl)C1C=NSC1.C=O: barrier 101 ± 3 kJ/mol   energy change -105 ± 3 kJ/mol  (loss of formaldehyde)


C=C(C)[C@@]1(F)[SiH2]CC[C@@H]1C
→ C=C(C)[C@H]1[C@@H](C)CC[Si@H]1F: barrier 154 ± 3 kJ/mol   energy change -218 ± 3 kJ/mol
→ C[C@H]1CC[Si@@H]2C(C)(C)[C@]12F: barrier 258 ± 3 kJ/mol   energy change +66 ± 3 kJ/mol
→ C=CC.CC1=C(F)[SiH2]CC1: barrier 339 ± 3 kJ/mol   energy change +91 ± 3 kJ/mol  (loss of propene)


CCC(N)C(C)(C)NO
→ C.CCC(N)/C(C)=N\O: barrier 403 ± 3 kJ/mol   energy change +25 ± 3 kJ/mol  (loss of methane)